Ring opening, calculated (gas phase, electronic energies; ±0.5 kcal/mol)

(barrier, reaction energy; kcal/mol)
- N#COC1=CN(O)O1 → N#COC(=O)/C=N/O: 1, -75
- C1=CC2=C1NN2 → N=C1C=CC1=N: 21, -103
- CCC(CC)=C1C=CO1 → CCC(=C=CC=O)CC: 27, -17
- CC1=NCON=C1 → C=N/C(C)=C\N=O: 33, +25
- C=CC1(CC)CC=N1 → C=C/N=C(/C=C)CC: 33, -8
- CC1=C(O)SCS1 → C=[S+]/C(C)=C(/O)[S-]: 34, +26